Calculated barriers (electronic energies, gas phase)

C=CC/[CH:1]=C\[O:2][CH:3](C=[CH2:4])CC#N>>C=CC[CH:1](C=[O:2])[CH2:4]/C=[CH:3]/CC#N
broken O2-C3; formed C1-C4
activation energy 33.9 ± 0.9 kcal/mol

C=CC/[CH:1]=C\[O:2][CH:3](C=C)[CH2:4]C#N>>C=C/[CH:3]=[CH:4]/C#N.C=CC[CH2:1]C=[O:2]
broken O2-C3, C4-H5; formed C1-H5
activation energy 45.4 ± 0.8 kcal/mol

C=CC/C=[CH:1]\[O:2][CH:3](C=[CH2:4])CC#N>>C=CCC=[C:1]=[O:2].N#CC/[CH:3]=C/[CH3:4]
broken C1-H5, O2-C3; formed C4-H5
activation energy 52.0 ± 0.8 kcal/mol

C=CC/[CH:1]=C\[O:2][CH:3](CC#N)[CH:4]=C>>C=CC[CH2:1]C=[O:2].C=[C:4]=[CH:3]CC#N
broken O2-C3, C4-H5; formed C1-H5
activation energy 57.5 ± 0.8 kcal/mol

C=CC(CC#N)O/C=C\[CH2:1]C=[CH2:2]>>C=CC(CC#N)O/C=C\[CH:1]=C\[CH3:2]
broken C1-H3; formed C2-H3
activation energy 80.7 ± 0.8 kcal/mol

CS(=O)(=O)/[CH:1]=C\[O:2][CH2:3]C=[CH2:4]>>CS(=O)(=O)[CH:1](C=[O:2])[CH2:4]C=[CH2:3]
broken O2-C3; formed C1-C4
activation energy 29.9 ± 0.7 kcal/mol

C=C[CH2:2][O:1]/C=C\S(C)(=O)=[O:3]>>C=C[CH2:2][O:3]S(C)(=O)=CC=[O:1]
broken O1-C2; formed C2-O3
activation energy 57.0 ± 0.8 kcal/mol

C=CCO/C=[CH:1]\S(C)(=O)=[O:2]>>C=CCOC=[C:1]=S(C)(=O)[OH:2]
broken C1-H3; formed O2-H3
activation energy 62.0 ± 0.7 kcal/mol

C=CCO/C=C\S(=O)([CH3:1])=[O:2]>>C=CCO/C=C\S(=O)(=[CH2:1])[OH:2]
broken C1-H3; formed O2-H3
activation energy 66.5 ± 0.7 kcal/mol

C=C[CH2:3][O:2]/[CH:1]=C\S(C)(=O)=O>>C=C[CH:3]=[O:2].CS(=O)(=O)C=[CH2:1]
broken C1-O2, C3-H4; formed C1-H4
activation energy 67.1 ± 0.7 kcal/mol

C=C[CH2:2]O/[CH:1]=C\S(C)(=O)=[O:3]>>C=C[CH:2]1O[CH:1]1C=S(C)(=O)[OH:3]
broken C2-H4; formed C1-C2, O3-H4
activation energy 76.8 ± 0.7 kcal/mol

Nc1ccc([CH:3](C=[CH2:4])[O:2]C=[CH2:1])cc1>>Nc1ccc(/[CH:3]=C\[CH2:4][CH2:1]C=[O:2])cc1
broken O2-C3; formed C1-C4
activation energy 29.6 ± 0.9 kcal/mol

C=[CH:1][O:2][CH:3](C=[CH2:4])c1ccc(N)cc1>>C=[C:1]=[O:2].Nc1ccc(/[CH:3]=C/[CH3:4])cc1
broken C1-H5, O2-C3; formed C4-H5
activation energy 45.5 ± 0.9 kcal/mol

C=[CH:4][CH:3](c1ccc(N)cc1)[O:2]C=[CH2:1]>>C([CH3:1])=[O:2].C=[C:4]=[CH:3]c1ccc(N)cc1
broken O2-C3, C4-H5; formed C1-H5
activation energy 51.5 ± 0.9 kcal/mol

Cl/[CH:1]=C\[O:2][C@@H:3](C=[CH2:4])[C@@H]1CO1>>Cl[C@H:1](C=[O:2])[CH2:4]/C=[CH:3]/[C@@H]1CO1
broken O2-C3; formed C1-C4
activation energy 31.4 ± 0.7 kcal/mol

Cl/C=[CH:1]\[O:2][C@@H:3](C=[CH2:4])[C@@H]1CO1>>C(=[CH:3]/C1CO1)/[CH3:4].ClC=[C:1]=[O:2]
broken C1-H5, O2-C3; formed C4-H5
activation energy 51.7 ± 0.7 kcal/mol

C=[CH:4][C@@H:3]([C@@H]1CO1)[O:2]/C=[CH:1]\Cl>>C=[C:4]=[CH:3]C1CO1.Cl[CH2:1]C=[O:2]
broken O2-C3, C4-H5; formed C1-H5
activation energy 59.1 ± 0.7 kcal/mol

C=C[C@H](O/C=C\Cl)[C@H:1]1O[CH2:2]1>>C=CC(O/C=C\Cl)/[CH:1]=[O+]\[CH2-:2]
broken C1-C2
activation energy 59.3 ± 2.1 kcal/mol

C=C[C@H:1](O/C=C\Cl)[C@@H:2]1C[O:3]1>>C=C/[C:1](O/C=C\Cl)=[CH:2]\C[OH:3]
broken C1-H4, C2-O3; formed O3-H4
activation energy 65.1 ± 0.7 kcal/mol

C=C[C@H:2](O/C=[CH:1]\Cl)[C@@H]1CO1>>C=C[C-:2](/[O+]=C\[CH2:1]Cl)C1CO1
broken C2-H3; formed C1-H3
activation energy 66.8 ± 0.8 kcal/mol

CN(C)/[CH:1]=C/[O:2][CH:3](C=[CH2:4])S(C)=O>>CN(C)[CH:1](C=[O:2])[CH2:4]/C=[CH:3]\S(C)=O
broken O2-C3; formed C1-C4
activation energy 26.0 ± 0.8 kcal/mol

CN(C)/C=C/O[CH:1](C=[CH2:2])[S:3](=O)[CH3:4]>>CN(C)/C=C/O/[CH:1]=C\[CH3:2].O=[S:3]=[CH2:4]
broken C1-S3, C4-H5; formed C2-H5
activation energy 36.2 ± 0.8 kcal/mol

C=CC(O/[CH:2]=[CH:1]/N(C)C)S([CH3:3])=[O:4]>>C=CC1O[CH2:2][CH:1](N(C)C)[O:4][S+]1[CH2-:3]
broken C3-H5; formed C1-O4, C2-H5
activation energy 57.9 ± 0.8 kcal/mol

C=CC(O/[CH:2]=[CH:1]/N(C)C)S([CH3:3])=[O:4]>>C=CC1O[CH:2]([CH2:1]N(C)C)[O:4][S+]1[CH2-:3]
broken C3-H5; formed C1-H5, C2-O4
activation energy 74.5 ± 0.8 kcal/mol

O/[CH:1]=C/[O:2][CH:3](C=[CH2:4])c1ccc(C(F)(F)F)cc1>>O[CH:1](C=[O:2])[CH2:4]/C=[CH:3]/c1ccc(C(F)(F)F)cc1
broken O2-C3; formed C1-C4
activation energy 27.6 ± 1.2 kcal/mol

Fc1ccc(/[CH:1]=C/[O:2][CH2:3]C=[CH2:4])cc1>>Fc1ccc([CH:1](C=[O:2])[CH2:4]C=[CH2:3])cc1
broken O2-C3; formed C1-C4
activation energy 33.6 ± 0.9 kcal/mol

C=C[CH:3]([O:2]/C=[CH:1]/c1cccs1)[OH:4]>>C([CH2:1]c1cccs1)=[O:2].C=C[CH:3]=[O:4]
broken O2-C3, O4-H5; formed C1-H5
activation energy 35.3 ± 0.8 kcal/mol